Computed reactions and their energies (gas phase, no zero-point energy; products apart; from a machine-learned potential, ±2 kJ/mol)

Reactant: CC(Br)=C=C(S)CP
Product: Br.CC#CC(=S)CP
Reaction energy: 55 kJ/mol

Reactant: CC(Br)=C=C(S)CP
Product: Br.CC#C/C(S)=C/P
Reaction energy: 70 kJ/mol

Reactant: CC(Br)=C=C(S)CP
Product: C/C(Br)=C/C(=S)CP
Reaction energy: -70 kJ/mol

Reactant: CC(Br)=C=C(S)CP
Product: C/C(Br)=C\C(=S)CP
Reaction energy: -70 kJ/mol